Calculated reaction path (gas phase, electronic energies; from a machine-learned potential, ±1.3 kcal/mol)

C/C(=N/O)C1OS1 → C/C(=N/O)C(=O)S

Start (Å)
C 0.455 1.305 0.809
C -0.219 0.117 0.211
N -1.250 -0.357 0.803
O -1.752 -1.487 0.135
C 0.317 -0.464 -1.045
O 1.291 0.296 -1.702
S 1.961 -1.145 -1.013
H 0.381 2.161 0.141
H -0.012 1.543 1.760
H 1.514 1.097 0.961
H -2.518 -1.711 0.668
H -0.382 -0.978 -1.690

Saddle point (Å), 44.4 kcal/mol above the start
C 0.446 1.343 0.832
C -0.154 0.127 0.210
N -1.138 -0.439 0.799
O -1.566 -1.579 0.105
C 0.411 -0.362 -1.107
O 0.859 0.611 -1.945
S 1.796 -1.461 -0.767
H 0.350 2.195 0.163
H -0.052 1.555 1.773
H 1.511 1.186 1.012
H -2.330 -1.856 0.616
H -0.351 -0.940 -1.652

Product (Å), -34.0 kcal/mol from the start
C 0.370 1.425 0.920
C -0.159 0.268 0.141
N -1.207 -0.325 0.565
O -1.602 -1.373 -0.278
C 0.569 -0.046 -1.143
O 0.744 0.814 -1.968
S 1.298 -1.646 -1.344
H 0.370 2.315 0.294
H -0.249 1.589 1.797
H 1.397 1.237 1.231
H -2.419 -1.666 0.131
H 0.671 -2.212 -0.307

Bond lengths, start to saddle to product (Å; atoms in order): C5-H12 1.08, 1.10, 2.32; O6-S7 1.73, 2.56, 2.60; S7-H12 2.44, 2.38, 1.34